Calculated relative energies of isomers, kJ/mol (electronic energies, gas phase; best shapes found)

CC1CCN=C1C[SiH3]  0
CC1CCN/C1=C\[SiH3]  15 ± 2
C=CC(C)C(=N)C[SiH3]  74 ± 2
CCCCN=C=C[SiH3]  99 ± 2
C[C@H]1[C@@H]2CN[C@]12C[SiH3]  185 ± 2

C=CC(O)(Cl)C(C)C  0
CC(C)/C(Cl)=C/CO  17 ± 2
CC(C)[C@H](Cl)[C@H]1CO1  63 ± 2

CC#CC(C)(S)/N=C(/C)N  0
CC#CC(C)(S)NC(C)=N  3 ± 3
CC#CC(C)([S-])/[NH+]=C(/C)N  38 ± 3
C=C(N)NC(C)(S)C#CC  50 ± 3
C=C(N)[NH2+]C(C)([S-])C#CC  135 ± 3

BN/N=N/C  0
[BH2-]=N/[NH+]=N/C  134 ± 1
[BH3-]N=[N+]=NC  203 ± 1